Easiest reactions found, calculated (gas phase, no zero-point energy; products apart, ions in contact; closed-shell steps only; machine-learned potential)

From F[C@H]1C[C@H]2C[C@]21Br

| product | reaction energy (kcal/mol) | barrier (kcal/mol) | kind |
|---|---|---|---|
| C=CC/C(Br)=C/F | -5.7 ± 0.5 | 47.2 ± 0.5 |  |
| FC1CC=C1CBr | -5.0 ± 0.5 | 54.4 ± 2.1 |  |
| Br[C@]12C=C[C@H]1C2.F | 30.3 ± 0.5 | 77.7 ± 0.5 | loss of hydrogen fluoride |
| FC1CCC=C1Br | -27.7 ± 0.5 | 89.0 ± 0.5 |  |

From O=C=CC1C=CCC1

| product | reaction energy (kcal/mol) | barrier (kcal/mol) | kind |
|---|---|---|---|
| O=C[C@H]1[C@H]2C=CC[C@@H]12 | 5.1 ± 0.3 | 50.0 ± 0.4 |  |
| C1=CCC=C1.C=C=O | 17.6 ± 0.3 | 60.9 ± 0.3 | loss of ketene |
| C#CO.C1=CCC=C1 | 51.2 ± 0.3 | 66.0 ± 0.3 |  |
| OC1=C[C@H]2CC=C[C@@H]12 | 10.7 ± 0.3 | 83.7 ± 0.3 |  |

From N[C@H]1ON=C2C(=S)[C@@H]21

| product | reaction energy (kcal/mol) | barrier (kcal/mol) | kind |
|---|---|---|---|
| N/C=C/C(=C=S)N=O | -30.9 ± 0.6 | 4.9 ± 0.6 |  |

From C=C=C(C=C)CO

| product | reaction energy (kcal/mol) | barrier (kcal/mol) | kind |
|---|---|---|---|
| C=CC#CC.C=O | 17.7 ± 0.3 | 43.2 ± 0.3 | loss of formaldehyde |
| C#C/C(=C\C)CO | -1.0 ± 0.3 | 49.1 ± 0.3 | [1,5] hydrogen shift |
| C=C=C=CC.C=O | 28.3 ± 0.3 | 56.0 ± 0.3 | loss of formaldehyde |
| C=C1/C(=C/C)C1O | 15.6 ± 0.3 | 70.1 ± 2.1 |  |
| C#C.CC#CCO | 41.1 ± 0.3 | 71.9 ± 0.3 | loss of acetylene |
| C=C=C1COC1C | 10.9 ± 0.3 | 74.1 ± 0.3 |  |
| C=CC1=CCOC1 | -21.4 ± 0.3 | 98.8 ± 0.3 |  |

From CC1=CCC(CBr)C1=S

| product | reaction energy (kcal/mol) | barrier (kcal/mol) | kind |
|---|---|---|---|
| C=C/C(C)=C1/SC1CBr | 29.5 ± 0.6 | 61.0 ± 0.6 | [1,5] shift of a group |
| CC1=CCC(CBr)=C1S | 5.2 ± 0.6 | 64.4 ± 0.6 | [1,3] hydrogen shift |
| C/C(C=S)=C/C/C=C/Br | 30.0 ± 0.6 | 73.0 ± 0.6 |  |
| CC1=C(S)C(CBr)C=C1 | 8.0 ± 0.6 | 74.5 ± 0.6 | [1,5] hydrogen shift |

From B/C(C#CC)=C\O

| product | reaction energy (kcal/mol) | barrier (kcal/mol) | kind |
|---|---|---|---|
| BC(C#CC)C=O | 6.2 ± 0.5 | 43.9 ± 0.5 |  |
| C/C=C1\B\C1=C/O | 10.9 ± 0.5 | 49.2 ± 0.5 |  |
| CC#C[C@H]1B[C@H]1O | 30.0 ± 0.5 | 62.1 ± 0.5 |  |
| BC(=C=C=C)CO | 21.4 ± 0.5 | 79.5 ± 0.5 | [1,5] hydrogen shift |

From O=C=C(F)[C@]1(Cl)C[C@@H]1O

| product | reaction energy (kcal/mol) | barrier (kcal/mol) | kind |
|---|---|---|---|
| O=CC/C(Cl)=C(/F)C=O | -29.7 ± 0.6 | 33.0 ± 0.6 |  |
| O=C1C(F)=C(Cl)CC1O | -45.2 ± 0.6 | 36.4 ± 0.8 | [1,3] shift of a group |
| C=C/C(Cl)=C(/F)C(=O)O | -44.8 ± 0.6 | 40.2 ± 0.6 |  |
| O=CC/C(Cl)=C/F.[C-]#[O+] | -28.2 ± 0.6 | 45.9 ± 0.6 | loss of carbon monoxide |
| O=C1O[C@H]2C[C@@]2(Cl)[C@H]1F | -37.6 ± 0.6 | 47.8 ± 0.6 |  |
| O=C1O[C@H]2C[C@@]2(Cl)[C@@H]1F | -35.8 ± 0.6 | 48.1 ± 0.7 |  |
| O=C=C=C(Cl)C(O)CF | -11.8 ± 0.6 | 75.1 ± 0.6 |  |

From COCO/C=[O+]\C

| product | reaction energy (kcal/mol) | barrier (kcal/mol) | kind |
|---|---|---|---|
| C=O.C=[O+]COC | 30.8 ± 0.3 | 44.1 ± 0.3 | loss of formaldehyde |
| C=O.CO/C=[O+]\C | 5.2 ± 0.3 | 62.1 ± 0.3 | loss of formaldehyde |
| C=O.C[O+](C)C=O | 22.1 ± 0.3 | 71.2 ± 0.4 | loss of formaldehyde |